Isomers by computed energy, kcal/mol (gas phase, electronic energies; best shapes found)

CC(S)C(F)(Cl)Cl  0.0
C[C@@H](Cl)[C@](F)(S)Cl  0.6 ± 0.5
CC(F)C(S)(Cl)Cl  3.0 ± 0.5

C[C@@]1(O)CCC[C@@H](F)C1  0.0
CC1(C)CCC(CF)O1  12.9 ± 0.6
CC(C)(O)CC/C=C/F  25.2 ± 0.6
CC(C)(O)C[C@@H]1C[C@H]1F  32.1 ± 0.6

C#CC1CCCC(C)=C1F  0.0
C=C1[C@@H]2CCC=C(C)[C@]12F  6.2 ± 0.7
C=C1CCC[C@@H]2C(=C)[C@]12F  9.9 ± 0.7
CC1=C(F)C2C=C2CCC1  19.4 ± 0.7

CC(=O)C(C)CC=O  0.0
CC(=O)CC(C)C=O  0.1 ± 0.3
C=C(C)C(C)OC=O  4.5 ± 0.3
C/C=C(\C)COC=O  6.0 ± 0.3
C[C@@H]1C[C@@]1(C)OC=O  12.4 ± 0.3